Loss of methylamine: 5 computed examples (electronic energies, gas phase; products apart; closed-shell steps only; machine-learned potential, ±3 kJ/mol)

barrier, reaction energy in kJ/mol
C#C[C@H](CC)C[C@H](N)NC | C#CC(CC)CC=N.CN | 234 | +69
NCS/C=C\F | CN.FC=C=S | 253 | +150
CCC#CNNC | CC=C=C=N.CN | 269 | -12
CN[C@H](C[C@@H](C)N)[C@@H](C)OC | CN.CO/C(C)=C/CC(C)N | 298 | +55
COC(C)(N)COC[SiH3] | CC(=O)COC[SiH3].CN | 316 | +32